Easiest reactions found, calculated (gas phase, electronic energies; products apart; from a machine-learned potential)

Reactant: CC(C)=C=C(C#N)C#CCl
Product: C=C(C)C1=C(C#N)C/1=C\Cl
Barrier: 50.4 ± 0.7 kcal/mol
Reaction energy: -1.0 ± 0.7 kcal/mol

Reactant: CC(C)=C=C(C#N)C#CCl
Product: C#N.C=C(C)C#CC#CCl
Barrier: 70.7 ± 0.7 kcal/mol
Reaction energy: 22.9 ± 0.7 kcal/mol

Reactant: CC(C)=C=C(C#N)C#CCl
Product: CC(C)=C=C=C=C(Cl)C#N
Barrier: 81.0 ± 2.2 kcal/mol
Reaction energy: -2.2 ± 0.7 kcal/mol